Calculated relative energies of isomers, kcal/mol (electronic energies, gas phase; best shapes found; ±0.6 kcal/mol)

CCC1SNNC1=O  0
CCC1SNN=C1O  8
CCC1=C(O)NNS1  23
CCC(C=O)SN=N  26
CC[C@@H]1SN2N[C@]12O  38
CCC1[SH+]NN=C1[O-]  48

---

CC1=[NH+]C(CC#N)CO1  0
C=C(CC#N)/[NH+]=C(/C)O  13
CC(=O)[NH+]1CC1CC#N  29
C/C(O)=[N+]1\CC1CC#N  30
C=C(O)[NH+]1CC1CC#N  42